CC#CCC(=O)F with 5 partners: lowest calculated barriers found (gas phase, electronic energies; relative to the pair in contact; products in contact; closed-shell steps only; machine-learned potential, ±3 kJ/mol)

| partner | products | barrier (kJ/mol) | reaction energy (kJ/mol) |
|---|---|---|---|
| chloride | CC#CC([O-])(F)CCl | 246 | 144 |
| nitronium | CC(=[N+]=O)C(=O)CC(=O)F | 37 | -253 |
| methoxymethyl cation | C=O.CC#CC/C(F)=[O+]/C | 230 | 22 |
| acetate | CC#C/C=C(\[O-])F.CC(=O)O | 13 | -23 |
| fluoride | C/C(F)=[C-]/CC(=O)F | 44 | 19 |